Computed reactions, easiest found (gas phase, no zero-point energy; reactants and products apart; closed-shell steps only; from a machine-learned potential)

reaction, reaction energy, barrier (kJ/mol)
COCc1cccs1.CS -> COCC1(SC)C=CCS1 | -3 ± 3 | 176 ± 3
COCc1cccs1.CS -> COCC1=CC(SC)CS1 | -13 ± 3 | 190 ± 3
COCc1cccs1.CS -> COCC1=CCC(SC)S1 | -10 ± 3 | 230 ± 3
COCc1cccs1.CS -> COCC1(SC)CC=CS1 | -8 ± 3 | 230 ± 3
COCP(C)C.CS -> CP(C)CO.CSC | -35 ± 2 | 290 ± 2
COCP(C)C.CS -> COC.CSP(C)C | -45 ± 2 | 301 ± 3
COCC=O.CS -> COCC(O)SC | -72 ± 2 | 145 ± 2
COCC=O.CS -> COCC(=O)SC.[H][H] | -6 ± 2 | 245 ± 2
COCC=O.CS -> COC.CSC=O | -33 ± 2 | 268 ± 2
COCC=O.CS -> COCSC.[CH]O | 257 ± 2 | 425 ± 2
COCC(C)(C)C.CS -> CC(C)(C)CCS.CO | -27 ± 3 | 408 ± 3
CO.COCC(F)(F)F -> COC.OCC(F)(F)F | -8 ± 3 | 295 ± 3
CO.COCC(F)(F)F -> C.C=O.OCC(F)(F)F | 8 ± 3 | 350 ± 3
CO.COCC(F)(F)F -> COC(C)C(F)(F)F.O | -75 ± 3 | 383 ± 3
CO.COCC(F)(F)F -> CCO.OCC(F)(F)F | -59 ± 3 | 384 ± 3
CO.COCC(F)(F)F -> C=O.COCC(F)F.F | 73 ± 3 | 395 ± 3
CO.COCC(F)(F)F -> CCOCC(F)(F)F.O | -74 ± 3 | 406 ± 9
CO.COCNC(C)=O -> COCNC(C)(O)OC | 13 ± 3 | 154 ± 3
CO.COCNC(C)=O -> CC(=O)NCO.COC | -9 ± 3 | 306 ± 3
CO.COCS(C)=O -> C.COCS(=O)OC | -23 ± 2 | 316 ± 2
CO.COCC=O -> COCC(O)OC | -71 ± 1 | 123 ± 1
CO.COCC=O -> COC.O=CCO | -15 ± 1 | 304 ± 1
CN=[N+]=[N-].COCN(C)C -> C[N-][N+](C)(C)COC.N#N | -31 ± 3 | 154 ± 3
CN=[N+]=[N-].COC[Si](C)(C)C -> COC(N(C)N=N)[Si](C)(C)C | -61 ± 3 | 217 ± 3
CN=[N+]=[N-].COC[Si](C)(C)C -> C/N=N/N(COC)[Si](C)(C)C | -136 ± 3 | 223 ± 3
CN=[N+]=[N-].COC[Si](C)(C)C -> C/N=N/N(C)[Si](C)(C)COC | -95 ± 3 | 227 ± 3
CN=[N+]=[N-].COC[Si](C)(C)C -> CN[N+](=[N-])COC[Si](C)(C)C | 59 ± 3 | 333 ± 3
C=COC.COCF -> CCC(OC)OCF | -124 ± 2 | 333 ± 2
C=COC.COCF -> COCC(CF)OC | -57 ± 2 | 405 ± 2
C=COC.COCF -> COCCCOCF | -90 ± 2 | 435 ± 3
C=COC.COC[SiH3] -> COCC[SiH2]COC | -113 ± 2 | 230 ± 3
C=COC.COC[SiH3] -> C=C.COC[SiH2]OC | -135 ± 2 | 233 ± 2
C=COC.COC[SiH3] -> COC[SiH2]C(C)OC | -98 ± 2 | 256 ± 2
C=COC.COC[SiH3] -> COCCC([SiH3])OC | -82 ± 2 | 289 ± 3
C=COC.COC[SiH3] -> C.C=CO[SiH2]COC | -168 ± 2 | 301 ± 2